Computed reactions and their energies (gas phase, electronic energies; reactants and products apart)

Reactions of CC1SC=NS1.CN(CF)PN

| product | reaction energy (kcal/mol) |
|---|---|
| CC(S)S/N=C\NPN(C)CF | +3.1 ± 0.9 |

Reactions of CBCC1C=C(Br)N1

| product | reaction energy (kcal/mol) |
|---|---|
| CBC/C=C/C(=N)Br | -24.0 ± 0.6 |
| CBC[C@@H]1[C@@H]2[C@H](Br)N21 | +20.2 ± 0.6 |

Reactions of C=CO.COC(=O)C=N

| product | reaction energy (kcal/mol) |
|---|---|
| COC(=O)C(N)CC=O | -30.8 ± 0.6 |
| COC(=O)CNCC=O | -21.4 ± 0.6 |
| COC1=CNC(O)CO1 | -1.4 ± 0.6 |

Reactions of CC/C(Cl)=C\Cl.SC[Si]1(Cl)CO1

| product | reaction energy (kcal/mol) |
|---|---|
| CC[C@@](Cl)(CCl)SC[Si@]1(Cl)CO1 | -22.5 ± 0.8 |
| CC/C(Cl)=C\CO[Si](Cl)(Cl)CS | -79.9 ± 0.8 |

Reactions of C=P.N=CN

| product | reaction energy (kcal/mol) |
|---|---|
| CP/N=C\N | -31.9 ± 0.3 |
| CPNC=N | -33.6 ± 0.3 |
| NC1CPN1 | -18.9 ± 0.4 |
| N=CNCP | -17.1 ± 0.3 |

Reactions of CCCC(O)(O)CCl

| product | reaction energy (kcal/mol) |
|---|---|
| CCCC(=O)CCl.O | +10.7 ± 0.6 |
| CCCC(=O)CO.Cl | +12.6 ± 0.6 |
| CC/C=C(/O)CCl.O | +20.8 ± 0.6 |
| CCC/C(O)=C\Cl.O | +20.9 ± 0.6 |
| CC/C=C(\O)CCl.O | +18.7 ± 0.6 |
| CCCC(=O)O.CCl | -0.7 ± 0.6 |
| CCC.O=C(O)CCl | +4.0 ± 0.6 |

Reactions of N.N#Cc1ccc(C=N)cc1

| product | reaction energy (kcal/mol) |
|---|---|
| N=Cc1ccc(C(=N)N)cc1 | -10.3 ± 0.8 |
| N#CC1=CC=C(C=N)C(N)C1 | +14.0 ± 0.8 |
| N#CC1=CC=C(C=N)CC1N | +14.4 ± 0.8 |
| N#CC1=C[C@@H](N)[C@H](C=N)C=C1 | +23.5 ± 0.8 |
| N=C=C1C=CC(C=N)=CC1N | +40.1 ± 0.8 |
| N#CC1(N)C=CC(C=N)=CC1 | +20.5 ± 0.8 |
| N#CC1=CC/C(=C/NN)C=C1 | +42.2 ± 0.8 |

Reactions of C#C[C@@]12CN[C@@H]1C2

| product | reaction energy (kcal/mol) |
|---|---|
| C#CC(=C)CC=N | -24.5 ± 0.5 |
| C=C=C1CC=NC1 | -39.1 ± 0.5 |
| C#C[C@]12[CH-][C@H]1[NH2+]C2 | +60.2 ± 0.5 |
| C#CC1(C)C=NC1 | -13.2 ± 0.5 |